Computed reactions, easiest found (gas phase, electronic energies; reactants and products apart; closed-shell steps only; machine-learned potential)

Reactant: NC1=NOC(S)=NC1
Product: C=NC(=O)S.N#CN
Barrier: 1.28 ± 0.02 eV
Reaction energy: -0.46 ± 0.03 eV

Reactant: NC1=NOC(S)=NC1
Product: NC1=NOC(=S)NC1
Barrier: 1.29 ± 0.02 eV
Reaction energy: -0.24 ± 0.02 eV

Reactant: NC1=NOC(S)=NC1
Product: N/C(CN=C=S)=N/O
Barrier: 1.65 ± 0.02 eV
Reaction energy: -0.08 ± 0.02 eV

Reactant: NC1=NOC(S)=NC1
Product: N=C1CN=C(S)ON1
Barrier: 2.26 ± 0.03 eV
Reaction energy: 0.46 ± 0.02 eV

Reactant: NC1=NOC(S)=NC1
Product: C=C(N)N=O.N#CS
Barrier: 2.64 ± 0.03 eV
Reaction energy: 1.68 ± 0.03 eV

Reactant: NC1=NOC(S)=NC1
Product: N[C@H]1C=N[C@]2(S)ON12
Barrier: 2.83 ± 0.03 eV
Reaction energy: 1.03 ± 0.02 eV

Reactant: C=C=NO/C=C(/C)CC
Product: C=C=NC(C)(C=O)CC
Barrier: 0.52 ± 0.03 eV
Reaction energy: -2.04 ± 0.03 eV

Reactant: C=C=NO/C=C(/C)CC
Product: C=CN1OC1/C(C)=C\C
Barrier: 1.99 ± 0.03 eV
Reaction energy: -0.12 ± 0.03 eV

Reactant: CC(C)N=N.CC1=C[C]NC1
Product: CC1=CC(C(C)(C)N=N)NC1
Barrier: 0.86 ± 0.03 eV
Reaction energy: -1.93 ± 0.03 eV

Reactant: N#COC(=O)C1CCCC1
Product: O=C=NC(=O)C1CCCC1
Barrier: 1.41 ± 0.03 eV
Reaction energy: -0.97 ± 0.03 eV

Reactant: N#COC(=O)C1CCCC1
Product: N=C=O.O=C=C1CCCC1
Barrier: 1.49 ± 0.03 eV
Reaction energy: 0.37 ± 0.03 eV

Reactant: N#COC(=O)C1CCCC1
Product: C=CCC/C=C(\O)OC#N
Barrier: 3.27 ± 0.03 eV
Reaction energy: 1.73 ± 0.03 eV

Reactant: COC(C)(OC=O)SC
Product: C=C(OC)SC.O=CO
Barrier: 1.23 ± 0.03 eV
Reaction energy: 0.63 ± 0.03 eV

Reactant: COC(C)(OC=O)SC
Product: C=C(OC=O)SC.CO
Barrier: 3.37 ± 0.03 eV
Reaction energy: 1.01 ± 0.03 eV

Reactant: COC(C)(OC=O)SC
Product: CO[C@]1(C)O[C@@H](O)CS1
Barrier: 3.64 ± 0.03 eV
Reaction energy: -0.10 ± 0.03 eV

Reactant: C=NC(=N)C(O)(CC)CN
Product: CCC(=O)CN.CN=C=N
Barrier: 2.51 ± 0.03 eV
Reaction energy: 0.49 ± 0.03 eV

Reactant: C=NC(=N)C(O)(CC)CN
Product: C/C=C(/O)CN.CN=C=N
Barrier: 2.83 ± 0.03 eV
Reaction energy: 0.95 ± 0.03 eV

Reactant: C=NC(=N)C(O)(CC)CN
Product: C=NC(=N)/C(=C/N)CC.O
Barrier: 3.44 ± 0.03 eV
Reaction energy: 0.40 ± 0.03 eV

Reactant: C=NC(=N)C(O)(CC)CN
Product: C=NC(=N)C(=O)CN.CC
Barrier: 4.17 ± 0.03 eV
Reaction energy: 0.74 ± 0.03 eV

Reactant: C=NC(=N)C(O)(CC)CN
Product: C=N.CCC(O)(C#N)CN
Barrier: 4.31 ± 0.03 eV
Reaction energy: 0.48 ± 0.03 eV

Reactant: CNCCP.CS/C=N/CN
Product: CNCCPC(NCN)SC
Barrier: 1.66 ± 0.03 eV
Reaction energy: -0.70 ± 0.03 eV

Reactant: C=NCC(CO)C(C)=O
Product: C=NC/C=C(/C)O.C=O
Barrier: 1.85 ± 0.03 eV
Reaction energy: 1.28 ± 0.03 eV

Reactant: C=NCC(CO)C(C)=O
Product: C=C1OCNCC1CO
Barrier: 1.86 ± 0.03 eV
Reaction energy: 0.21 ± 0.03 eV

Reactant: C=NCC(CO)C(C)=O
Product: C=NCO/C(C)=C\CO
Barrier: 2.23 ± 0.03 eV
Reaction energy: 1.08 ± 0.03 eV

Reactant: C=NCC(CO)C(C)=O
Product: C=NC.CC(=O)/C=C\O
Barrier: 2.33 ± 0.03 eV
Reaction energy: 0.55 ± 0.03 eV

Reactant: C=NCC(CO)C(C)=O
Product: C=NCC(CO)C(=C)O
Barrier: 3.12 ± 0.03 eV
Reaction energy: 0.59 ± 0.03 eV

Reactant: C=NCC(CO)C(C)=O
Product: C=N[C@H]1[C@@H](CO)[C@]1(C)O
Barrier: 3.80 ± 0.09 eV
Reaction energy: 1.02 ± 0.03 eV